[4+2] cycloaddition: 6 computed examples (electronic energies, gas phase; relative to separate molecules; machine-learned potential, ±0.8 kcal/mol)

(barrier, reaction energy; kcal/mol)
C#CC(=N)F.C=C1C=CC=N1 → C=C1C2C=CN1C=C2C(=N)F: 28.5, -13.6
CC#CC(N)Cl.CCC(=N)N=N → CCC1=NNC(C)=C(C(N)Cl)N1: 30.3, -61.4
CC1=CN(S)C1.S=C1C=NS1 → C[C@]12CN(S)[C@H]1SC1=CN2S1: 32.7, 15.4
CC(C)OC=S.N=NC1=NS1 → CC(C)OC1SNN=C2SN21: 21.4, -12.7
C#CC(=N)F.C=C1C=CC=N1 → C#C[C@]1(F)NCC2=C[C@@H]1C=N2: 47.2, 26.4
C#CC(=N)F.C=C1C=CC=N1 → N=C(F)C1=CC2C=CC(=N2)C1: 32.3, -5.6